Calculated reactions (electronic energies, gas phase; closed-shell steps only; ±0.4 kcal/mol)

product, barrier (kcal/mol)

COCO[C@]1(O)C[C@H]1C
COCOC(=O)C(C)C	55.8
CC1CC1=O.COCO	56.9
CCCC(=O)OCOC	65.0